Calculated reaction path (gas phase, no zero-point energy; from a machine-learned potential, ±0.5 kcal/mol)

CC(=O)C1CC[C+](C)C1 → CC(=[OH+])C1C=C(C)CC1 ([1,4] hydrogen shift)

22
reactant, positions in Å
C 0.3 1.3 0.2
C -0.4 1.3 -1.2
C -0.9 -0.0 -1.4
C -1.9 -0.4 -2.4
C -0.4 -0.9 -0.4
C 0.7 -0.2 0.4
C 0.6 -0.6 1.8
C 1.8 -0.4 2.7
O -0.4 -1.0 2.3
H -0.4 1.6 0.9
H 1.2 1.9 0.2
H 0.4 1.3 -2.0
H -1.0 2.1 -1.4
H -1.6 0.1 -3.4
H -2.8 0.2 -2.2
H -2.1 -1.4 -2.5
H -1.3 -1.0 0.3
H -0.3 -2.0 -0.7
H 1.7 -0.4 -0.1
H 1.6 -0.6 3.7
H 2.3 0.6 2.5
H 2.6 -1.1 2.4

22
transition state, 2.3 kcal/mol above the reactant
C 0.6 1.3 -0.0
C -0.4 1.3 -1.2
C -0.9 -0.1 -1.4
C -1.9 -0.4 -2.3
C -0.2 -1.0 -0.6
C 0.9 -0.3 0.3
C 0.5 -0.6 1.7
C 1.5 -0.4 2.8
O -0.6 -0.9 1.9
H 0.2 1.7 0.9
H 1.6 1.8 -0.2
H 0.1 1.6 -2.1
H -1.2 2.0 -1.0
H -1.6 -0.0 -3.3
H -2.8 0.1 -2.1
H -2.1 -1.5 -2.4
H -1.0 -1.0 0.4
H -0.1 -2.0 -0.8
H 1.9 -0.6 0.0
H 1.0 -0.5 3.8
H 1.9 0.7 2.7
H 2.3 -1.0 2.7

22
product, -14.2 kcal/mol relative to the reactant
C 0.8 1.2 -0.1
C -0.5 1.3 -0.9
C -0.7 -0.1 -1.4
C -1.7 -0.5 -2.5
C 0.1 -1.0 -0.8
C 1.0 -0.3 0.2
C 0.4 -0.4 1.6
C 1.2 -0.2 2.8
O -0.8 -0.7 1.7
H 0.8 1.9 0.7
H 1.6 1.5 -0.8
H -0.4 2.0 -1.8
H -1.4 1.6 -0.3
H -1.5 0.0 -3.4
H -2.7 -0.1 -2.2
H -1.8 -1.5 -2.7
H -1.2 -0.9 0.8
H 0.2 -2.1 -1.0
H 2.0 -0.6 0.2
H 0.6 0.0 3.7
H 2.0 0.5 2.6
H 1.7 -1.2 3.0

Changing bonds at start, saddle and product (Å; atoms numbered as listed): C5–H17 1.13, 1.26, 2.09; O9–H17 2.09, 1.48, 0.99


OCC1=C[SiH2]CCO1 → C1C[SiH2]CC2(CO2)O1

18
reactant, positions in Å
O 2.9 0.8 -0.9
C 2.3 0.7 0.3
C 0.8 0.2 0.2
C 0.4 -1.0 0.6
Si -1.4 -1.4 0.5
C -2.1 0.2 -0.0
C -1.2 0.8 -1.0
O 0.1 1.2 -0.3
H 2.9 -0.0 -1.3
H 2.3 1.7 0.8
H 2.8 0.0 1.0
H 1.2 -1.6 1.0
H -1.8 -1.9 1.9
H -1.7 -2.5 -0.4
H -3.1 0.0 -0.5
H -2.3 0.8 0.8
H -1.5 1.8 -1.4
H -0.9 0.2 -1.8

18
transition state, 61.0 kcal/mol above the reactant
O 2.5 0.1 -0.9
C 2.3 0.9 0.3
C 0.9 0.5 0.3
C 0.6 -0.9 0.5
Si -1.1 -1.6 0.2
C -2.0 0.0 -0.0
C -1.2 1.0 -0.8
O 0.0 1.4 -0.2
H 1.6 -0.9 -0.4
H 2.5 1.9 0.1
H 2.8 0.5 1.2
H 1.2 -1.3 1.3
H -1.5 -2.4 1.3
H -1.2 -2.4 -1.1
H -3.0 -0.1 -0.6
H -2.3 0.5 0.9
H -1.7 2.0 -1.0
H -0.9 0.6 -1.8

18
product, +9.9 kcal/mol relative to the reactant
O 1.7 0.2 -1.2
C 2.4 0.8 -0.1
C 1.0 0.4 0.1
C 0.6 -0.9 0.8
Si -1.0 -1.5 0.1
C -2.0 0.0 -0.1
C -1.1 1.1 -0.7
O 0.1 1.4 0.2
H 1.4 -1.6 0.7
H 2.6 1.9 -0.2
H 3.2 0.2 0.3
H 0.5 -0.7 1.9
H -1.6 -2.5 1.0
H -0.8 -2.2 -1.2
H -2.8 -0.1 -0.8
H -2.4 0.4 0.9
H -1.6 2.1 -0.7
H -0.7 0.9 -1.7

Bond lengths, start to saddle to product (Å; atoms in order): O1–H9 0.96, 1.46, 2.64; O1–C3 2.42, 2.07, 1.42; C4–H9 3.28, 1.29, 1.09